Isomers by computed energy, kJ/mol (gas phase, electronic energies; best shapes found; from a machine-learned potential, ±3 kJ/mol)

isomer,energy
CC(=N)/C([SiH3])=C\N,0
C/C(N)=C(/[SiH3])C=N,26
C=C(N)/C([SiH3])=C\N,38
C/C(N)=C(\[SiH2-])C=[NH2+],186

isomer,energy
CO[SiH](C[SiH2]S)N=C=O,0
CO[Si](C)(N=C=O)[SiH2]S,21
CO[Si@H]1CN(C=O)[Si@@H]1S,153
CO[SiH]1CN=C1O[SiH2]S,172
CO[SiH]1CNC(=O)S[SiH2]1,186
CO[SiH](CN=C=O)[SiH2]S,214
CO[Si@H]1CN=C(O)[Si@H]1S,219
CO[Si]1([SiH2]S)CNC1=O,226
CO[SiH]1CN=C(S)O[SiH2]1,228